Calculated reaction energies (electronic energies, gas phase; products apart; from a machine-learned potential, ±0.5 kcal/mol)

Start: C#CC(S)BN

| product | reaction energy (kcal/mol) |
|---|---|
| NBC=C=CS | -4 |
| C#CC1SB1N.[H][H] | 19 |
| B=N.C=C=CS | 35 |
| C=C1SC1BN | -11 |
| C=CC(=S)BN | -18 |